Calculated reactions (gas phase, electronic energies; from a machine-learned potential, ±2 kJ/mol)

{"reactant": "CC#CCS/N=C\\O", "reactions_kj_mol": [{"product": "C=C=C(C)C(O)N=S", "barrier": 148, "type": "[3,3] sigmatropic shift"}, {"product": "CC#CC=S.N=CO", "barrier": 225}, {"product": "CC#CC.O=CN=S", "barrier": 267}, {"product": "CC1=CCSN1C=O", "barrier": 295}]}